Calculated reaction energies (electronic energies, gas phase; reactants and products apart; closed-shell steps only)

# CC1N=C(F)S1.O=C1N=C1S

| product | reaction energy (kJ/mol) | kind |
|---|---|---|
| C[C@H]1SC(F)=[N+]1[C@@]1(S)N=C1[O-] | +28 ± 3 | addition |
| CC1=N[C@](F)(N2C(=O)[C@@H]2S)S1 | -69 ± 3 | addition |

# O=C1C(=O)N2ON1O2

| product | reaction energy (kJ/mol) | kind |
|---|---|---|
| O=NC(=O)C(=O)N=O | -184 ± 9 |  |

# C/C=C/CNOCC

| product | reaction energy (kJ/mol) | kind |
|---|---|---|
| C/C=C/C=N.CCO | -103 ± 2 | loss of ethanol |
| C/C=C/OCC.C=N | -48 ± 2 |  |
| C=CC=C.CCON | +81 ± 2 | loss of butadiene |
| CC1CCNOCC1 | -72 ± 2 |  |
| C[C@H]1CCNO[C@@H]1C | -95 ± 2 |  |